Isomers, calculated energies in kJ/mol (electronic energies, gas phase; best shapes found)

isomer,energy
C1CN2CO[PH](=N1)N2,0
O=CN1CCN=[PH2]N1,35 ± 2
NPN1CC=NCO1,57 ± 2
C1CN2OCN1NP2,176 ± 2

---

isomer,energy
O=C[C@]1(S)S[C@]1(O)C1CC1,0
O=CC(=S)C(O)(S)C1CC1,12 ± 3
O[C@H]1O[C@](S)(C2CC2)C1=S,57 ± 3

---

isomer,energy
C[C@H]1COC(=S)[C@@H]1C,0
CC1=C(S)OCC1C,56 ± 2
CC(=C=S)C(C)CO,113 ± 2
C[C@]1(C=S)C[C@H]1CO,134 ± 2

---

isomer,energy
NCC1NCNO1,0
NOC1CNCN1,8 ± 2
C=NC(CN)ON,51 ± 2

---

isomer,energy
CC1(N[SiH3])CCC(=N)N1,0
CC(N)(CCC#N)N[SiH3],24 ± 3
CC(N)(CC=C=N)N[SiH3],132 ± 3

---

isomer,energy
C[C@]12C[C@H]1COCO2,0
C[C@H]1[C@@H]2COCO[C@H]12,12 ± 1
CC1=CC1COCO,140 ± 1

---

isomer,energy
CC1SP(SF)OC1=N,0
CC1C=NOP(F)SS1,37 ± 3
CC1C=NOP(SF)S1,174 ± 3

---

isomer,energy
CC/N=C1\SC(=S)C1[SiH3],0
[SiH3]C(C(=S)S)C1=NCC1,70 ± 3
C=NC(=C)C([SiH3])C(=S)S,71 ± 3
[SiH3]C(C(=S)[S-])C1=[NH+]CC1,98 ± 3
[SiH3][C@H]1C(S)(S)[C@]12CC=N2,155 ± 3

---

isomer,energy
C/C=C/C(=O)C(=N)OC=O,0
C/C=C\C(=O)C(=N)OC=O,9 ± 3
CC=C=C(OC=O)C(N)=O,26 ± 3
CC=C=C(OC=O)C(=N)O,74 ± 3
CC=C=C1OC(O)OC1=N,95 ± 3
N/C(O)=C(\OC=O)C1=CC1,173 ± 3

---

isomer,energy
N#CC1OCO/C1=N\O,0
N=C=C/C(=N/O)OC=O,17 ± 3
N=C1[C@H]2OCO[C@@]12N=O,263 ± 3